Calculated barriers (gas phase, electronic energies; relative to separate molecules; from a machine-learned potential)

Start: C#CC1(F)CN1.C=NP(C)CC
  C#CC1=NC1.C=NP(C)CC.F   activation energy 130 ± 4 kJ/mol  (loss of hydrogen fluoride)
Start: CC1(C(=S)C=S)CON1
  CC12CO[NH+]1C([S-])C2=S   activation energy 82 ± 3 kJ/mol  (ring closure (ring of 4))
  C=O.CC(=N)C(=S)C=S   activation energy 166 ± 9 kJ/mol  (retro-[2+2] cycloaddition)
Start: C=C(Cl)C(O)F
  C=C(Cl)C=O.F   activation energy 189 ± 2 kJ/mol  (loss of hydrogen fluoride)
  C[C@@]1(Cl)O[C@H]1F   activation energy 281 ± 2 kJ/mol
  C=C(F)C=O.Cl   activation energy 324 ± 2 kJ/mol  (loss of hydrogen chloride)
  C#CC(O)F.Cl   activation energy 339 ± 2 kJ/mol  (loss of hydrogen chloride)
  C=CCl.O=CF   activation energy 356 ± 2 kJ/mol
  C/C(Cl)=C(\O)F   activation energy 365 ± 2 kJ/mol  ([1,3] hydrogen shift)
  C=C=C(O)F.Cl   activation energy 371 ± 2 kJ/mol  (loss of hydrogen chloride)